Dissociation, calculated (gas phase, no zero-point energy; closed-shell steps only; from a machine-learned potential)

barrier in kJ/mol
CC(C)NC(C)(C)Br → CC(C)=[NH+]C(C)C.[Br-]: 53 ± 3
C[Si](C)(C)CC(S)Cl → C[Si](C)(C)CC=[SH+].[Cl-]: 165 ± 2
CC/C(OC(C)N)=C(/N)CF → CC/C([O-])=C(/N)CF.CC=[NH2+]: 206 ± 9
CC(F)(N=C=C=O)OC[SiH3] → CC(F)=[N+]=C=C=O.[O-]C[SiH3]: 245 ± 9